Calculated reactions (gas phase, electronic energies; from a machine-learned potential, ±3 kJ/mol)

product, barrier (kJ/mol)

# CN=C=N/C(=C\NOC)ON
C/N=C(\N=C(/C=N)ON)OC	105  ([1,5] shift of a group)
C=O.CN=C=NC(C=N)ON	122  (loss of formaldehyde)